Lowest calculated barriers found (electronic energies, gas phase; products apart; from a machine-learned potential)

CC(C)C1(S)ONCS1
  CC(C)C(=S)ONCS   ΔE = 18 ± 3 kJ/mol, barrier 151 ± 3 kJ/mol
  CC(C)C(=S)SCNO   ΔE = 21 ± 3 kJ/mol, barrier 160 ± 3 kJ/mol
  CC(C)=C(S)ONCS   ΔE = 81 ± 3 kJ/mol, barrier 255 ± 3 kJ/mol

CN(CO)CC(=O)S
  CN(CO)CC(O)=S   ΔE = 14 ± 2 kJ/mol, barrier 144 ± 2 kJ/mol  ([1,3] hydrogen shift)
  C=O.CNCC(=O)S   ΔE = 81 ± 2 kJ/mol, barrier 185 ± 2 kJ/mol  (loss of formaldehyde)
  CN1COC(O)(S)C1   ΔE = 17 ± 2 kJ/mol, barrier 193 ± 2 kJ/mol
  CN(C=C=O)CO.S   ΔE = 153 ± 2 kJ/mol, barrier 286 ± 3 kJ/mol  (loss of hydrogen sulfide)
  CN(C)CO.O=C=S   ΔE = -22 ± 2 kJ/mol, barrier 319 ± 2 kJ/mol
  CN(/C=C(\O)S)CO   ΔE = 59 ± 2 kJ/mol, barrier 320 ± 2 kJ/mol  ([1,3] hydrogen shift)

SC1(S)CC1
  S.S=C1CC1   ΔE = 117 ± 1 kJ/mol, barrier 212 ± 1 kJ/mol  (loss of hydrogen sulfide)
  CCC(=S)S   ΔE = -73 ± 1 kJ/mol, barrier 248 ± 2 kJ/mol
  CC=C(S)S   ΔE = -41 ± 1 kJ/mol, barrier 257 ± 2 kJ/mol
  C=C(S)CS   ΔE = -37 ± 1 kJ/mol, barrier 289 ± 8 kJ/mol
  S.SC1=CC1   ΔE = 182 ± 1 kJ/mol, barrier 319 ± 2 kJ/mol  (loss of hydrogen sulfide)
  CC1(S)CS1   ΔE = -44 ± 1 kJ/mol, barrier 334 ± 9 kJ/mol

C1CC2=C(N1)ON2
  N=C1CCNC1=O   ΔE = -445 ± 2 kJ/mol, barrier 29 ± 2 kJ/mol  (ring opening)